Lowest calculated barriers found (gas phase, no zero-point energy; reactants and products apart; closed-shell steps only)

reaction, barrier, reaction energy (kcal/mol)
CCO.O=Cc1ccccc1 -> CCOC(O)c1ccccc1 | 34 ± 1 | -11 ± 1
CCO.O=Cc1ccccc1 -> CCOC1CC=CC=C1C=O | 64 ± 1 | 16 ± 1
CCO.O=Cc1ccccc1 -> CCO[C@H]1C=C[C@H](C=O)C=C1 | 64 ± 1 | 24 ± 1
CCO.O=Cc1ccccc1 -> CCOC=O.c1ccccc1 | 65 ± 1 | -10 ± 1
CCO.O=Cc1ccccc1 -> O=CC1(CCO)C=CCC=C1 | 78 ± 1 | 16 ± 1
CCO.O=Cc1ccccc1 -> O=CC1=CC(CCO)C=CC1 | 80 ± 1 | 11 ± 1
C#CC1=NC(C)C1=C=O -> C#CC(=C=C=O)/N=C/C | 29 ± 1 | 4 ± 1
C#CC1=NC(C)C1=C=O -> CC1C#COC=C=C=N1 | 53 ± 1 | 39 ± 1
C#CC1=NC(C)C1=C=O -> C#CC1=C(C=O)C(C)=N1 | 72 ± 1 | 21 ± 1
C#CC1=NC(C)C1=C=O -> C#CC1=C(C(C)=O)C=N1 | 85 ± 1 | 23 ± 1
C#CC1=NC(C)C1=C=O -> C=C=C1N=C(C)C1=C=O | 89 ± 1 | -1 ± 1
Cl.N#Cc1ccc(-c2ccco2)cc1 -> N=C(Cl)c1ccc(-c2ccco2)cc1 | 35 ± 1 | -5 ± 1
Cl.N#Cc1ccc(-c2ccco2)cc1 -> N#Cc1ccc(C2(Cl)CC=CO2)cc1 | 35 ± 1 | 3 ± 1
Cl.N#Cc1ccc(-c2ccco2)cc1 -> N#Cc1ccc([C@@H]2C=C[C@@H](Cl)O2)cc1 | 35 ± 1 | 4 ± 1
Cl.N#Cc1ccc(-c2ccco2)cc1 -> N#CC1=CC/C(=C2/OC=CC2Cl)C=C1 | 44 ± 1 | 30 ± 1
Cl.N#Cc1ccc(-c2ccco2)cc1 -> N#CC1=CCC(Cl)(c2ccco2)C=C1 | 49 ± 1 | 21 ± 1
CC(=S)C(C)(F)CNN -> C[C@@H](S)[C@@](C)(F)/C=N/N | 43 ± 1 | -9 ± 1
CC(=S)C(C)(F)CNN -> CC(=S)C(C)(F)C=N.N | 64 ± 1 | -12 ± 1
CSC(C)(C=S)CN -> C/C(=C\S)CN.C=S | 40 ± 1 | 28 ± 1
CSC(C)(C=S)CN -> C=S.CS/C(C)=C\N | 50 ± 1 | 23 ± 1
C=CC(=C)C.CC(C)c1ccco1 -> C=CC(C)(C)C(C)(C)c1ccco1 | 41 ± 2 | -16 ± 1
CO[C@@]1(Cl)C[C@]1(C)C(=O)SN -> CO/C(Cl)=C/C(C)=C(\O)SN | 53 ± 1 | 7 ± 1
CO[C@@]1(Cl)C[C@]1(C)C(=O)SN -> CC1(C(=O)SN)C=C1Cl.CO | 83 ± 1 | 41 ± 1
C#CC=O.F -> OC=C=CF | 35 ± 1 | -5 ± 1
C#CC=O.F -> C#CC(O)F | 37 ± 1 | -10 ± 1
C#CC=O.F -> C=C(F)C=O | 49 ± 1 | -30 ± 1
C#CC=O.F -> O=C/C=C/F | 51 ± 1 | -31 ± 1
C#CC=O.F -> C#C.O=CF | 56 ± 1 | -4 ± 1